Calculated reaction energies (electronic energies, gas phase; relative to separate molecules; products apart, ions in contact; closed-shell steps only; from a machine-learned potential)

# C/[O+]=C(/OCCO)OC(C)(C)C
- CC(C)(C)O.COC1=[O+]CCO1: ΔE = 19 ± 2 kJ/mol

# C[C@@H]1O[C@H]1N=O.N=C(Cl)CS
- CC(O/C=[N+](/[O-])Cl)C(=N)CS: ΔE = -6 ± 3 kJ/mol

# C=CC=C=C(SC)C(C)C
- CS/C(=C1/C=CC1)C(C)C: ΔE = 0 ± 3 kJ/mol  (ring closure (ring of 4))
- C=CCC#CC(C)C.C=S: ΔE = 136 ± 3 kJ/mol
- C=C/C=C\C(SC)=C(C)C: ΔE = -53 ± 3 kJ/mol  ([1,3] hydrogen shift)
- C.C=CC#CC(=S)C(C)C: ΔE = 75 ± 3 kJ/mol  (loss of methane)
- C#C.C#CC(SC)C(C)C: ΔE = 200 ± 3 kJ/mol  (loss of acetylene)

# C=C([O-])/C(CN)=[NH+]/C
- C/N=C(\CN)C(C)=O: ΔE = -90 ± 2 kJ/mol  ([1,4] hydrogen shift)
- CN/C(=C\N)C(C)=O: ΔE = -125 ± 2 kJ/mol  ([1,4] hydrogen shift)

# O=C1CN2CC(=O)N12
- C=NCC(=O)N=C=O: ΔE = -194 ± 2 kJ/mol
- C=[N+]1CC(=O)C([O-])=N1: ΔE = -51 ± 2 kJ/mol
- C=C=O.O=C1CN=N1: ΔE = 96 ± 2 kJ/mol  (retro-[2+2] cycloaddition)
- O=C=CN1CC(O)=N1: ΔE = 72 ± 2 kJ/mol
- O=C=CN1CC(=O)N1: ΔE = 25 ± 2 kJ/mol

# CC(=O)C(N)NN
- C[C@@]1(O)NN[C@H]1N: ΔE = 50 ± 2 kJ/mol
- CC(=O)/C=N/N.N: ΔE = 23 ± 2 kJ/mol  (loss of ammonia)
- C[C]O.N/C=N\N: ΔE = 265 ± 2 kJ/mol
- C=C(O)C(N)NN: ΔE = 46 ± 2 kJ/mol  ([1,3] hydrogen shift)

# CPCC(C)(S)/C(O)=N/CCl
- C=NC(=O)C(C)(S)CPC.Cl: ΔE = 56 ± 3 kJ/mol  (loss of hydrogen chloride)
- CPC[C@@]1(C)S[C@@]1(O)NCCl: ΔE = 28 ± 3 kJ/mol
- C=C(CPC)/C(O)=N/CCl.S: ΔE = 75 ± 3 kJ/mol  (loss of hydrogen sulfide)
- CPO/C(=N\CCl)C(C)(C)S: ΔE = -12 ± 3 kJ/mol
- CPCC(C)S.O=C=NCCl: ΔE = 29 ± 3 kJ/mol

# CC(N)(F)[SiH3]
- CC(N)[SiH2]F: ΔE = -182 ± 1 kJ/mol
- CC(=N)[SiH3].F: ΔE = 58 ± 2 kJ/mol  (loss of hydrogen fluoride)
- CC(N)=[SiH2].F: ΔE = 138 ± 2 kJ/mol  (loss of hydrogen fluoride)
- C=C(F)[SiH3].N: ΔE = 91 ± 1 kJ/mol  (loss of ammonia)